Loss of ethanol: 8 computed examples (electronic energies, gas phase; closed-shell steps only; ±0.6 kcal/mol)

(barrier; kcal/mol)
C#CCC(C)(P)OCC → C#CCC(C)=P.CCO: 49
CCO[C@H](N)[C@@H]1CN1 → CCO.N=CC1CN1: 56
C=C=C(CN(C)OCC)OC → C=C=C(/C=N/C)OC.CCO: 59
C#CCC(C)(P)OCC → C#C/C=C(/C)P.CCO: 63
OCCC/C(Cl)=C\S → C=C(Cl)C=S.CCO: 69
C=C=C(S)C(C)OCC → C=C=C(S)C=C.CCO: 72
OCCC(=S)CS → CCO.S=C1CS1: 84
C/C=C/C(=N\C)OCC → C=CC=C=NC.CCO: 92